Computed barriers and reaction energies (gas phase, electronic energies; products apart; closed-shell steps only; from a machine-learned potential)

reactant: CC(=[S:1])[C:2](=C(C)C)[CH2:3][NH2:4]
product: CC(C)=[C:2]=C(C)[SH:1].[CH2:3]=[NH:4]
bonds: broken C2–C3, N4–H5; formed S1–H5
barrier: 204 ± 3 kJ/mol
reaction energy: 150 ± 3 kJ/mol

reactant: NC(=C=[C:2](O)[F:3])[OH:1]
product: NC(C#[C:2]O)=[O:1].[FH:3]
bonds: broken O1–H4, C2–F3; formed F3–H4
barrier: 54 ± 2 kJ/mol
reaction energy: 13 ± 2 kJ/mol

reactant: OC(=C=[C:2](O)[F:3])[NH2:1]
product: OC(C#[C:2]O)=[NH:1].[FH:3]
bonds: broken N1–H4, C2–F3; formed F3–H4
barrier: 106 ± 2 kJ/mol
reaction energy: 60 ± 2 kJ/mol

reactant: NC(=C=[C:2](F)[OH:3])[OH:1]
product: NC(C#[C:2]F)=[O:1].[OH2:3]
bonds: broken O1–H4, C2–O3; formed O3–H4
barrier: 123 ± 2 kJ/mol
reaction energy: 63 ± 2 kJ/mol

reactant: N[C:1](=C=C(F)[OH:3])[OH:2]
product: N[C:1]#CC(F)=[O:3].[OH2:2]
bonds: broken C1–O2, O3–H4; formed O2–H4
barrier: 129 ± 2 kJ/mol
reaction energy: -2 ± 2 kJ/mol

reactant: CP(C)C(O)[N:2]([CH3:1])[NH2:3]
product: CP(C)C(O)[N:2]=[CH2:1].[NH3:3]
bonds: broken C1–H4, N2–N3; formed N3–H4
barrier: 277 ± 9 kJ/mol
reaction energy: -33 ± 2 kJ/mol

reactant: CN([NH2:1])[CH:2](O)P(C)C
product: CN([NH3+:1])[C-:2](O)P(C)C
bonds: broken C2–H3; formed N1–H3
barrier: 292 ± 2 kJ/mol
reaction energy: 279 ± 2 kJ/mol

reactant: CP(C)[CH:2]([N:1](C)N)[OH:3]
product: CP(C)[CH:2]=[O:3].C[NH:1]N
bonds: broken N1–C2, O3–H4; formed N1–H4
barrier: 331 ± 2 kJ/mol
reaction energy: 69 ± 2 kJ/mol